C=C(C)CC(=O)OC(C)=O with 5 partners: lowest computed barriers found (gas phase, no zero-point energy; reactants and products apart; ±3 kJ/mol)

| partner | products | barrier (kJ/mol) | reaction energy (kJ/mol) |
|---|---|---|---|
| ammonia | C=C(C)CC(N)=O.CC(=O)O | 50 | -56 |
| boron trifluoride | C=C(C)CC(=O)OB(F)F.CC(=O)F | 55 | 23 |
| hydrogen chloride | C=C(C)CC(=O)O.CC(=O)Cl | 106 | -11 |
| formic acid | CC(=O)OC(=O)CC(C)(C)OC=O | 133 | -70 |
| hydrogen fluoride | C=C(C)CC(=O)OC(C)(O)F | 149 | -41 |